Calculated relative energies of isomers, kcal/mol (electronic energies, gas phase; best shapes found; machine-learned potential)

| isomer | energy |
|---|---|
| CC1C=NOC1 | 0.0 |
| C=C(C)/C=N/O | 4.8 ± 0.4 |
| C=C(C)/C=[NH+]\[O-] | 15.7 ± 0.4 |
| C=C(C)CN=O | 24.9 ± 0.4 |
| CC12CON1C2 | 39.6 ± 0.4 |

---

| isomer | energy |
|---|---|
| C=CC(O)(C#CC=S)CC | 0.0 |
| C=COC(=C=CC=S)CC | 4.3 ± 0.7 |
| CC[C@@]1(C#CC=S)O[C@@H]1C | 5.4 ± 0.7 |
| CCC1=C=C=CSC(C)O1 | 11.5 ± 0.7 |
| C[C@H]1O[C@@]12C(=C=CS)[C@@H]2C | 32.3 ± 0.7 |

---

| isomer | energy |
|---|---|
| C=C(C#CF)CO | 0.0 |
| FC1=C2CC2CO1 | 0.6 ± 0.5 |
| FC#CC1COC1 | 13.2 ± 0.5 |
| F[C]C=C1COC1 | 34.5 ± 0.5 |

---

| isomer | energy |
|---|---|
| CC(=N)[C@@]1(Br)O[C@H]1O | 0.0 |
| CC1=C(Br)C(O)ON1 | 17.9 ± 0.6 |
| CC1(O)NOC=C1Br | 20.9 ± 0.6 |
| CC(=[NH+]\[O-])/C(Br)=C/O | 23.5 ± 0.6 |

---

| isomer | energy |
|---|---|
| C=C(C)CC#CCC(N)=C=O | 0.0 |
| C=C1CCC=C(OC#CN)C1 | 2.4 ± 0.8 |
| C=C=C1C[C@@]2(C)C[C@@]2([C]N)O1 | 31.9 ± 0.8 |
| C=C=C(CC(=C)C)OC#CN | 38.9 ± 0.8 |

---

| isomer | energy |
|---|---|
| C/C=C/C1COC1=O | 0.0 |
| C/C=C/C(=C=O)CO | 15.4 ± 0.3 |
| CC1C=C(CO)C1=O | 15.7 ± 0.3 |
| C=CC1C(O)=C1CO | 56.9 ± 0.3 |